Isomers by computed energy, kcal/mol (gas phase, no zero-point energy; best shapes found; ±0.6 kcal/mol)

C=CN=C=C(F)OC  0.0
CO[N+]1=CCC(F)=[C-]1  42.0
C=CN(C#CF)OC  58.2

---

C=C(C)NCNC=O  0.0
CC1(CO)C=NCN1  7.3
C[C@@]12CO[C@@H]1NCN2  17.8
C=N[C@]1(C)CO[C@@H]1N  30.1
C=C1COC1NCN  37.1